Isomers, calculated energies in kcal/mol (gas phase, electronic energies; best shapes found)

COC1=CN=C(SC)C1 < C=C(N=C=COC)SC < COC#C/N=C(/C)SC < COC1[C]N=C(SC)C1 < C=[S+]C(=C)[N-]/C=C\OC < C=C(SC)[NH+]1[C-]=COC1
0.0, 41.2 ± 0.7, 47.5 ± 0.7, 61.7 ± 2.1, 71.4 ± 2.1, 74.0 ± 0.7

---

C[C@]1(CC=S)CC[C@H](N)C1 < CC(C)(CC=S)CCC=N < CCC(C)(CC=N)CC=S
0.0, 11.6 ± 0.7, 11.8 ± 0.7

---

CCC(CC)[SiH](O)S < CCCCCO[SiH2]S < CCC(CCO)[SiH2]S < CCCCC[OH+][SiH2][S-]
0.0, 18.0 ± 0.6, 44.8 ± 0.6, 46.9 ± 0.6

---

CC(C=S)(CO)CCl < CC1(CCl)COSC1 < CC(Cl)(C=S)CCO < C[C@]1(CCl)CO[C@H]1S
0.0, 1.2 ± 0.6, 1.3 ± 0.6, 9.3 ± 0.6

---

CC(N)NC=N < N=CCC(N)N < N[C@H]1C[C@@H](N)N1
0.0, 7.9 ± 0.4, 13.5 ± 0.4

---

C[C@]1(Cl)CN=C[C@@H]1O < C=NCC(C)(Cl)C=O < C[C@]1(Cl)CN[C@@H]2O[C@@H]21 < [C-]#[N+]CC(C)(Cl)CO
0.0, 11.6 ± 0.6, 11.8 ± 0.6, 15.6 ± 0.6

---

C=Cc1oc(=O)sc1C < C=c1sc(=O)o/c1=C/C < C=C[C@]12C[C@H]1SC(=O)O2
0.0, 7.1 ± 0.6, 20.0 ± 0.6

---

CNSCCCC=O < C=NSCCCCO < CN1OCCCCS1 < C=CCCSN(C)O < C/N=[S+]/CCCC[O-]
0.0, 7.4 ± 0.6, 32.4 ± 0.6, 44.2 ± 0.6, 70.8 ± 2.1

---

CC(C)C/N=C1\SC1C < CC(=S)/C=N\CC(C)C < CC(S)=C=NCC(C)C < C[C-](C#N)[SH+]CC(C)C
0.0, 2.1 ± 0.6, 7.7 ± 0.6, 28.0 ± 0.6

---

CC1CC(=O)C(C)(C)C1 < C/C=C/C(C)(C)C(C)=O < CCC1CC(=O)C1(C)C < C=C(O)C(C)(C)/C=C/C < C[C@H]1O[C@]2(C)[C@H]1C2(C)C
0.0, 17.9 ± 0.4, 20.2 ± 0.4, 29.4 ± 0.4, 50.3 ± 0.4